Computed reactions, easiest found (gas phase, no zero-point energy; reactants and products apart; closed-shell steps only; ±0.8 kcal/mol)

Reactions of C/C=N/CC(=O)C(C)ON

| product | barrier (kcal/mol) | reaction energy (kcal/mol) | kind |
|---|---|---|---|
| C/C(ON)=C1/CNC(C)O1 | 53 | 3 |  |
| C/C=N/C/C(O)=C(\C)ON | 55 | 10 |  |
| C=C(O)C(C)ON.CC#N | 56 | 9 |  |
| C[C@@H]1NCC(=O)[C@H](C)ON1 | 57 | -11 |  |

Reactions of CC1=C[C@@H](CCP)[C@](C)(O)C1

| product | barrier (kcal/mol) | reaction energy (kcal/mol) | kind |
|---|---|---|---|
| C[C@H]1C[C@@](C)(O)[C@@H]2CCP[C@@H]21 | 59 | -18 |  |
| CC1=CC(CCP)=C(C)C1.O | 69 | 9 | loss of water |
| C=C1CC(C)=CC1CCP.O | 70 | 16 | loss of water |
| CC(=O)CC(C)/C=C\CCP | 79 | 9 |  |
| CC(=O)C(C=C(C)C)CCP | 85 | 4 |  |
| C.CC1=CC(CCP)C(=O)C1 | 88 | 7 | loss of methane |

Reactions of C/C=C(/S)OC.NC1=CC1O

| product | barrier (kcal/mol) | reaction energy (kcal/mol) | kind |
|---|---|---|---|
| COC(=S)[C@@H](C)[C@@]1(N)C[C@@H]1O | 11 | -58 | addition |
| COC(=S)[C@@H](C)[C@@H]1[C@@H](N)[C@H]1O | 17 | -55 | addition |
| C=C[C@@](S)(OC)[C@H]1[C@H](N)[C@H]1O | 32 | -34 | addition |
| CC[C@@](S)(OC)O[C@H]1C=C1N | 55 | -22 | addition |